Isomers by computed energy, kcal/mol (gas phase, electronic energies; best shapes found)

C#C[C@@H]1CCO[C@]1(Cl)Br  0.0
C#C[C@]1(Cl)OCC[C@H]1Br  1.5 ± 0.6
Cl[C@@]1(Br)C2=COCC[C@H]21  13.8 ± 0.6
C#C[C@@](Cl)(Br)[C@@H](O)C=C  16.3 ± 0.6
ClC(=C=CBr)C1CCO1  20.2 ± 0.6
C#CC(Cl)(Br)/C=C\CO  21.9 ± 0.6
C#C[C@@](Cl)(Br)[C@@H]1CCO1  24.2 ± 0.6

CCCOC1=C(O)CCC1  0.0
CCOC1=C(OC)CCC1  13.4 ± 0.4
CC[O+](C)C1=C([O-])CCC1  57.0 ± 0.4

CC(CCS)C(N)=O  0.0
C[C@@H]1CCSO[C@@H]1N  22.4 ± 0.6
C[C@H](CC=S)[C@@H](N)O  25.9 ± 0.6
CC(C=O)CCSN  27.6 ± 0.6
CCCCSOC=N  36.4 ± 0.6
CC(C=N)CCSO  36.6 ± 0.6

CCC(C)(N)SC  0.0
CCC(C)(C)SN  3.7 ± 0.5
CC(C)(C)CSN  4.7 ± 0.5

C/C(=C/O)CN=C=O  0.0
C[C@@]1(N=C=O)C[C@@H]1O  9.0 ± 0.6
C[C@@]1(OC#N)C[C@@H]1O  34.7 ± 0.6

N=CC(=O)CC(=O)CO  0.0
O=C1CNOCC(=O)C1  27.2 ± 0.6
O=C1C=C(O)CNOC1  31.6 ± 0.6
O=C1C=C(O)CONC1  31.9 ± 0.6
O=C1CN2OCC2(O)C1  36.7 ± 0.6
O=C1CNOC=C(O)C1  40.4 ± 0.6
O=C1CON2CC2(O)C1  46.5 ± 0.6
C=C(O)CC(=O)CN=O  50.9 ± 0.6

CN1C[C@@H]2O[C@H]1C(C#N)=NS2  0.0
C=NCC1OC=C(C#N)NS1  12.9 ± 0.8
CN1CC2OC=C(C#N)N1S2  23.0 ± 0.8
CN(CC=S)/N=C(/C#N)C=O  28.7 ± 0.9
CN1CC=[O+]C=C(C#N)N1[S-]  72.0 ± 2.2

COC1=C(S)[SiH](O)CC=C1C  0.0
COC1=C(C)C=C[Si@@H](O)[C@H]1S  4.0 ± 0.8
CO[C@@H]1C(=S)[Si@@H](O)CC=C1C  7.4 ± 0.8
COC1=C(C)CC[Si](O)=C1S  27.2 ± 0.8

F[C@H]1[SiH2]ON[C@]12O[C@@H]1C[C@@H]12  0.0
O=CC/C=C(/N=O)C(F)[SiH3]  14.2 ± 0.7
O=N[C@@]1([C@@H](F)[SiH3])O[C@@H]2C[C@@H]21  46.4 ± 0.7

CC#CC#CCCCl  0.0
CC=C=C=C=CCCl  10.5 ± 0.6
C=C=C=C=CCCCl  11.5 ± 0.6
CC=C=C=C1CC1Cl  20.9 ± 0.6
C[C@]12C3=C1[C@@]32CCCl  70.6 ± 0.6